Calculated reactions, lowest barriers found (gas phase, electronic energies; products apart; closed-shell steps only)

COP(=O)(OC)OCC#N
  COP1(O)(OC)OC1C#N   ΔE +40.6 ± 0.7 kcal/mol, activation energy 53.7 ± 0.7 kcal/mol
  C=C=NOP(=O)(OC)OC   ΔE +59.5 ± 0.7 kcal/mol, activation energy 74.3 ± 0.7 kcal/mol
  CO[PH](=O)OC.N#CC=O   ΔE +44.9 ± 0.7 kcal/mol, activation energy 99.9 ± 0.7 kcal/mol
  COP12(O)OCN=C1CO2   ΔE +35.7 ± 0.7 kcal/mol, activation energy 104.1 ± 0.8 kcal/mol

COP(=O)(OC)OCC(C)C
  C=C(C)C.COP(=O)(O)OC   ΔE +12.7 ± 0.8 kcal/mol, activation energy 47.5 ± 0.8 kcal/mol
  COP1(O)(OCC(C)C)CO1   ΔE +48.7 ± 0.8 kcal/mol, activation energy 67.8 ± 0.8 kcal/mol
  COP1(O)(OC)CC(C)CO1   ΔE +32.7 ± 0.8 kcal/mol, activation energy 69.6 ± 0.8 kcal/mol
  CC(C)C=O.CO[PH](=O)OC   ΔE +40.7 ± 0.8 kcal/mol, activation energy 96.5 ± 0.8 kcal/mol
  C=O.CO[PH](=O)OCC(C)C   ΔE +44.7 ± 0.8 kcal/mol, activation energy 106.5 ± 0.8 kcal/mol
  CO[PH]1(OC)OCC(C)CO1   ΔE +49.7 ± 0.8 kcal/mol, activation energy 120.1 ± 0.9 kcal/mol

CCCOP(=O)(OC)OC
  C=CC.COP(=O)(O)OC   ΔE +14.6 ± 0.7 kcal/mol, activation energy 46.6 ± 0.7 kcal/mol
  CCCOP1(O)(OC)CO1   ΔE +48.9 ± 0.7 kcal/mol, activation energy 67.8 ± 0.7 kcal/mol
  CCC1OP1(O)(OC)OC   ΔE +47.4 ± 0.7 kcal/mol, activation energy 68.9 ± 0.7 kcal/mol
  COP1(O)(OC)CCCO1   ΔE +29.9 ± 0.7 kcal/mol, activation energy 71.4 ± 0.7 kcal/mol
  C=O.CCCO[PH](=O)OC   ΔE +45.4 ± 0.7 kcal/mol, activation energy 105.7 ± 0.7 kcal/mol
  CO[PH]1(OC)OCCCO1   ΔE +47.6 ± 0.7 kcal/mol, activation energy 118.7 ± 0.8 kcal/mol

COP(=O)(OC)OCC(=O)O
  COP1(O)(OC)OCC(=O)O1   ΔE +9.7 ± 0.8 kcal/mol, activation energy 23.2 ± 0.8 kcal/mol
  CO.COP1(=O)OCC(=O)O1   ΔE +18.3 ± 0.8 kcal/mol, activation energy 53.4 ± 0.8 kcal/mol
  COP1(O)(OC)OC1C(=O)O   ΔE +44.4 ± 0.8 kcal/mol, activation energy 54.5 ± 0.8 kcal/mol
  COC1(O)COP(=O)(OC)O1   ΔE +10.2 ± 0.8 kcal/mol, activation energy 68.5 ± 0.8 kcal/mol
  COP1(O)(OCC(=O)O)CO1   ΔE +52.2 ± 0.8 kcal/mol, activation energy 71.7 ± 0.8 kcal/mol
  COP(=O)(OC)OC=C(O)O   ΔE +23.9 ± 0.8 kcal/mol, activation energy 76.1 ± 0.8 kcal/mol
  COP(=O)(OC)OC=C=O.O   ΔE +47.9 ± 0.8 kcal/mol, activation energy 89.0 ± 0.8 kcal/mol

COP(=O)(OC)OCCl
  COP1(O)(OC)OC1Cl   ΔE +43.7 ± 0.6 kcal/mol, activation energy 61.6 ± 0.7 kcal/mol
  C=O.COP(=O)(Cl)OC   ΔE +21.4 ± 0.6 kcal/mol, activation energy 63.2 ± 0.6 kcal/mol
  COP1(O)(OCCl)CO1   ΔE +47.6 ± 0.6 kcal/mol, activation energy 69.9 ± 0.6 kcal/mol
  COP(=O)([O-])[O+](C)CCl   ΔE +27.1 ± 0.6 kcal/mol, activation energy 75.2 ± 0.6 kcal/mol
  CO[PH](=O)OC.O=CCl   ΔE +33.8 ± 0.6 kcal/mol, activation energy 95.1 ± 0.6 kcal/mol
  C=O.CO[PH](=O)OCCl   ΔE +45.0 ± 0.6 kcal/mol, activation energy 97.8 ± 0.6 kcal/mol

COP(=O)(OC)OCN(C)C
  COP1(O)(OCN(C)C)CO1   ΔE +48.8 ± 0.8 kcal/mol, activation energy 68.0 ± 0.8 kcal/mol
  C=NC.COP(=O)(OC)OC   ΔE +21.4 ± 0.8 kcal/mol, activation energy 91.5 ± 2.1 kcal/mol
  C=O.CO[PH](=O)OCN(C)C   ΔE +47.8 ± 0.8 kcal/mol, activation energy 104.9 ± 0.8 kcal/mol